Calculated reaction path (electronic energies, gas phase; from a machine-learned potential, ±6 kJ/mol)

COC(=O)C/N=C\C1CC1 → CC/C=C\N=C/C(=O)OC

Start (Å)
C 1.52 1.46 -0.30
N 1.06 1.21 0.85
C 0.43 -0.06 1.18
C 1.63 0.69 -1.57
C 2.07 -0.76 -1.63
C 0.67 -0.39 -2.02
C -1.08 0.06 1.07
O -1.67 0.67 0.22
O -1.68 -0.66 2.03
C -3.11 -0.66 1.96
H 1.94 2.46 -0.39
H 0.72 -0.91 0.56
H 0.68 -0.30 2.21
H 2.03 1.30 -2.37
H 2.23 -1.28 -0.70
H 2.76 -1.02 -2.41
H 0.43 -0.40 -3.07
H -0.15 -0.63 -1.36
H -3.45 -1.30 2.76
H -3.49 0.35 2.09
H -3.44 -1.04 1.00

Saddle point (Å), 245 kJ/mol above the start
C 1.45 1.52 -0.15
N 1.41 0.76 0.99
C 0.52 -0.32 1.03
C 1.64 1.02 -1.40
C 1.91 -0.45 -1.57
C 0.64 -1.22 -1.70
C -0.94 0.10 0.95
O -1.39 0.90 0.18
O -1.67 -0.58 1.85
C -3.07 -0.30 1.80
H 1.48 2.59 0.01
H 0.58 -1.03 0.12
H 0.67 -0.91 1.94
H 1.71 1.69 -2.24
H 2.50 -0.80 -0.71
H 2.53 -0.62 -2.45
H 0.65 -2.19 -2.17
H -0.30 -0.67 -1.71
H -3.51 -0.87 2.61
H -3.24 0.77 1.94
H -3.48 -0.60 0.84

Product (Å), -52 kJ/mol from the start
C 0.33 0.37 -0.72
N 0.52 -0.46 0.39
C -0.09 -0.29 1.49
C 1.00 0.12 -1.86
C 1.96 -0.99 -2.09
C 1.43 -1.98 -3.13
C -1.10 0.76 1.85
O -1.52 1.64 1.15
O -1.48 0.58 3.13
C -2.44 1.53 3.60
H -0.36 1.20 -0.65
H 0.51 -2.45 -2.78
H 0.12 -0.99 2.30
H 0.80 0.79 -2.69
H 2.16 -1.51 -1.15
H 2.90 -0.57 -2.45
H 2.16 -2.76 -3.34
H 1.20 -1.47 -4.07
H -2.64 1.26 4.63
H -2.03 2.53 3.53
H -3.34 1.47 3.00

Changing bonds at start, saddle and product (Å; atoms numbered as listed): C3–H12 1.09, 1.16, 4.83; C4–C6 1.51, 2.47, 2.50; C6–H12 2.63, 1.83, 1.09